Loss of hydrogen: 6 computed examples (electronic energies, gas phase; products apart; closed-shell steps only)

barrier, reaction energy in kcal/mol
[BH3-][NH2+]CBr | BrC1[BH2-][NH2+]1.[H][H] | 81.9 ± 0.3 | 27.1 ± 0.3
O/C=C/Cl | O=C=CCl.[H][H] | 93.2 ± 0.3 | 32.8 ± 0.3
CN(C)/C=C\Cl | C=[N+](C)/[C-]=C\Cl.[H][H] | 81.2 ± 0.4 | 71.5 ± 0.4
S/C=N/CCCl | S=C=NCCCl.[H][H] | 78.5 ± 0.5 | 15.2 ± 0.4
CC1=NCC(F)[SiH2]1 | C=C1N=CC(F)[SiH2]1.[H][H] | 91.2 ± 0.5 | 36.3 ± 0.5
CN1CC(O)CN1 | CN1CC(=O)CN1.[H][H] | 93.0 ± 0.6 | 22.5 ± 0.5